Substituent effects on [R]CN(C=O)CC(C)(C)C, calculated (electronic energies, gas phase; closed-shell steps only; lowest routes found; machine-learned potential, ±0.03 eV)

R = vinyl: C=CCN(C=O)CC(C)(C)C → C=CCN=C=O.CC(C)(C)C

barrier, eV
CC(C)(C)CN(C=O)CCC#N → CC(C)(C)C.N#CCCN=C=O: 3.78
CN(C=O)CC(C)(C)C → CC(C)(C)C.CN=C=O: 3.92
C=CCN(C=O)CC(C)(C)C → C=CCN=C=O.CC(C)(C)C: 3.99
CC(C)(C)CN(C=O)CCC(=O)O → CC(C)(C)C.O=C=NCCC(=O)O: 4.03
CC(C)(C)CN(C=O)CF → CC(C)(C)C.O=C=NCF: 4.11